Loss of water, calculated (gas phase, no zero-point energy; products apart; closed-shell steps only)

barrier, reaction energy in kJ/mol
- CC/C=C(\C=O)C(N)O → CC/C=C(/C=N)C=O.O: 249 ± 3, +54 ± 3
- C[C@H](Cl)S[C@@H](O)[C@@H](C)O → C/C(O)=C\SC(C)Cl.O: 311 ± 3, +45 ± 3
- CC(=N)C(C)(O)/C(F)=C(/O)S → CC(=N)/C(C)=C(\F)C(=O)S.O: 204 ± 3, -11 ± 3
- COC(CO)OCCl → C=C(OC)OCCl.O: 345 ± 2, +61 ± 2
- C=C/C(Br)=C(/C#N)C(O)CC → C=C=C(Br)/C(C#N)=C\CC.O: 303 ± 3, +115 ± 3
- COCC(O)C[SiH3] → CO/C=C\C[SiH3].O: 311 ± 2, +52 ± 2
- CC1(O)CCNC1 → C=C1CCNC1.O: 297 ± 2, +75 ± 2
- CC(C[SiH3])C(=O)C(=O)O → CC1C[SiH2]C(=O)C1=O.O: 321 ± 3, +80 ± 3
- CC(=N)C(C)(O)/C(F)=C(/O)S → CC(=N)/C(C)=C(\F)C(O)=S.O: 131 ± 3, +8 ± 3
- C=C(C)CC(O)PC → C=C(C)C/C=P\C.O: 245 ± 2, +49 ± 2
- CC(O)N=C1CC1 → C=CN=C1CC1.O: 301 ± 2, +66 ± 2
- C=CC(=O)OCC(C)O → C=CC(=O)O/C=C/C.O: 294 ± 2, +60 ± 2
- C#CC(C)(O)NC → C#C/C(C)=N\C.O: 209 ± 2, +26 ± 2
- CCC(C)(O)N=C(C)C → C/C=C(/C)N=C(C)C.O: 285 ± 3, +47 ± 3
- CCC1=C(C)CC1O → CCC1=C2CC12C.O: 320 ± 2, +241 ± 1